NC(=O)/C=C/C=O with 8 partners: lowest calculated barriers found (gas phase, electronic energies; relative to separate molecules; ±3 kJ/mol)

| partner | products | barrier (kJ/mol) | reaction energy (kJ/mol) |
|---|---|---|---|
| formic acid | NC(O)(/C=C/C=O)OC=O | 56 | 21 |
| hydrogen sulfide | N/C(O)=C/C(S)C=O | 92 | 11 |
| hydrazine | NNC(/C=C\O)C(N)=O | 63 | -65 |
| hydrogen bromide | N/C(O)=C/C(Br)C=O | 28 | 11 |
| phosphine | NC(=O)C(P)/C=C\O | 141 | -81 |
| N,N-dimethylvinylamine | CC(NC(=O)/C=C/C=O)N(C)C | 111 | -77 |
| 1-methoxybutadiene | CO[C@@H]1C=CC[C@@H](C=O)[C@@H]1C(N)=O | 83 | -175 |
| hydroxyborane | NC(=O)C/C=C\OBO | 42 | -230 |